Calculated start, saddle point and product (electronic energies, gas phase; machine-learned potential, ±3 kJ/mol)

CC1C=C1C#C/C(F)=C1/CS1 → C=CC(=C)C#C/C(F)=C1/CS1

Reactant (Å):
C -0.867 3.012 -1.417
C -0.218 2.849 -0.064
C -1.031 2.731 1.190
C -0.485 1.621 0.777
C -0.260 0.253 0.879
C -0.039 -0.939 0.914
C 0.222 -2.325 0.935
F -0.225 -2.993 2.021
C 0.856 -3.001 -0.015
C 1.332 -4.299 -0.455
S 1.627 -2.829 -1.540
H -1.862 2.568 -1.419
H -0.960 4.066 -1.680
H -0.274 2.525 -2.192
H 0.772 3.292 0.018
H -1.655 3.230 1.907
H 2.220 -4.710 0.007
H 0.614 -5.011 -0.838

Transition state (Å), 300 kJ/mol above it:
C -0.598 2.453 -1.095
C 0.033 2.789 0.195
C -1.246 2.612 1.009
C -0.184 1.753 1.243
C -0.066 0.362 1.165
C 0.092 -0.840 1.082
C 0.267 -2.214 0.822
F -0.158 -3.069 1.777
C 0.794 -2.703 -0.296
C 1.138 -3.881 -1.066
S 1.449 -2.214 -1.808
H -1.811 2.264 -0.148
H -0.580 3.156 -1.924
H -0.619 1.403 -1.376
H 0.691 3.631 0.340
H -1.808 3.418 1.445
H 2.030 -4.434 -0.806
H 0.342 -4.444 -1.533

Product (Å), at -136 kJ/mol:
C 0.938 2.374 -0.881
C 0.127 2.770 0.104
C -1.418 2.330 1.959
C -0.636 1.862 0.967
C -0.527 0.458 0.729
C -0.406 -0.723 0.495
C -0.256 -2.099 0.212
F -0.737 -2.946 1.147
C 0.314 -2.601 -0.877
C 0.703 -3.802 -1.589
S 1.082 -2.158 -2.350
H -1.980 1.662 2.593
H 1.469 3.098 -1.483
H 1.083 1.327 -1.102
H -0.004 3.824 0.313
H -1.493 3.393 2.135
H 1.565 -4.354 -1.243
H -0.060 -4.372 -2.101

Changing bonds at start, saddle and product (Å; atoms numbered as listed): C1–H12 1.09, 1.55, 4.59; C2–C3 1.50, 1.53, 2.45; C3–H12 2.74, 1.33, 1.08